Computed reactions, easiest found (electronic energies, gas phase; products in contact; machine-learned potential, ±3 kJ/mol)

# C=C(C)C[N+](C)(C)CC

| product | reaction energy (kJ/mol) | barrier (kJ/mol) |
|---|---|---|
| C=C(C)C.CC=[N+](C)C | 34 | 190 |
| C=C(C)C.C=[N+](C)CC | 55 | 198 |
| C.C=C(C)/C=[N+](\C)CC | 31 | 414 |
| C.C=C(C)C/[N+](C)=C/C | 28 | 420 |
| C.C=C(C)C[N+](=C)CC | 55 | 431 |